Calculated reaction energies (gas phase, no zero-point energy; relative to separate molecules; machine-learned potential, ±0.8 kcal/mol)

CC(=O)[C:1](F)=[S:2].CN1NN1C[SH:3] → CC(=O)[C:1](F)([SH:2])[S:3]CN1NN1C (addition): broken S3–H4; formed C1–S3, S2–H4; ΔE = -15 kcal/mol

CN1NN1C[SH:3].C[C:1](C(F)=S)=[O:2] → CN1NN1C[S:3][C:1](C)(C(F)=S)[OH:2] (addition): broken S3–H4; formed C1–S3, O2–H4; ΔE = -18 kcal/mol